Calculated barriers for different R in [R]C=CC#N with formic acid (addition) (gas phase, no zero-point energy; relative to separate molecules; closed-shell steps only; lowest routes found; machine-learned potential, ±0.03 eV)

R = bromo: N#C/C=C/Br.O=CO → OC(O)N=C=C=CBr

R,barrier relative to R = H / eV,reaction energy / eV
methoxy,-0.11,+1.61
bromo,-0.07,+1.64
H,0.00,+1.73
cyclopropyl,+0.02,+1.70
isopropyl,+0.04,+1.70
(R = H: 2.42 eV)